Calculated reaction path (gas phase, no zero-point energy; ±0.8 kcal/mol)

CS/C(OC(C)=S)=C(/C)C#N → C=C=S.CSC(=O)C(C)C#N

Start (Å)
C 1.673 2.395 0.058
S 1.926 0.626 -0.207
C 0.281 0.122 -0.522
O -0.717 0.858 0.084
C -1.038 0.639 1.394
C -0.500 -0.614 2.009
S -1.987 1.719 2.136
C -0.054 -0.906 -1.324
C -1.453 -1.421 -1.490
C 0.983 -1.581 -2.041
N 1.784 -2.173 -2.636
H 2.668 2.797 0.233
H 1.048 2.580 0.926
H 1.244 2.858 -0.825
H -0.798 -1.480 1.416
H -0.882 -0.709 3.017
H 0.590 -0.588 2.027
H -1.713 -1.466 -2.547
H -2.162 -0.775 -0.981
H -1.538 -2.431 -1.089

Saddle point (Å), 44.7 kcal/mol above the start
C 1.908 2.473 -0.228
S 2.009 0.753 -0.746
C 0.266 0.377 -0.726
O -0.565 1.216 -0.351
C -1.353 0.461 1.882
C -0.577 -0.692 1.839
S -2.285 1.643 2.124
C -0.101 -0.980 -0.959
C -1.539 -1.319 -1.253
C 0.900 -1.931 -1.295
N 1.699 -2.740 -1.540
H 2.930 2.843 -0.213
H 1.472 2.553 0.764
H 1.314 3.045 -0.933
H -0.302 -0.965 0.700
H -1.102 -1.551 2.251
H 0.396 -0.538 2.308
H -1.779 -1.165 -2.306
H -2.194 -0.672 -0.669
H -1.746 -2.359 -1.008

Product (Å), +5.6 kcal/mol from the start
C 1.419 2.619 -0.010
S 1.453 0.861 -0.375
C -0.256 0.646 -0.742
O -1.044 1.557 -0.808
C -0.071 -0.340 2.635
C 0.816 -1.305 2.617
S -1.141 0.793 2.642
C -0.722 -0.808 -0.888
C -1.860 -0.930 -1.901
C 0.379 -1.722 -1.193
N 1.235 -2.459 -1.444
H 2.375 2.858 0.447
H 0.609 2.833 0.682
H 1.288 3.194 -0.921
H -1.091 -1.076 0.107
H 0.823 -2.051 3.397
H 1.547 -1.353 1.821
H -1.517 -0.657 -2.897
H -2.662 -0.257 -1.612
H -2.228 -1.953 -1.922

Changing bonds at start, saddle and product (Å; atoms numbered as listed): O4-C5 1.37, 2.49, 4.05; C6-H15 1.09, 1.20, 3.16; C8-H15 2.90, 1.67, 1.09